Isomers by computed energy, eV (gas phase, no zero-point energy; best shapes found)

isomer,energy
COC(=O)CC(C=O)CO,0.00
COC(=O)C/C(=C/O)CO,0.19 ± 0.02
CO[C@]1(O)C[C@H](C=O)CO1,0.36 ± 0.02
CO[C@]1(O)C[C@@H](C=O)CO1,0.41 ± 0.02
COC1=C[C@H](CO)[C@H](O)O1,0.94 ± 0.02

---

isomer,energy
CC1=C(CN)OC(O)=C=C1Cl,0.00
CC(=C=O)C(Cl)=C=C(O)CN,0.01 ± 0.03
C/C(C(=O)CN)=C(\Cl)C#CO,0.31 ± 0.03

---

isomer,energy
C=C1CCOCO[SiH2]C1,0.00
C/C(=C\COC=O)C[SiH3],1.04 ± 0.03
C1OCC(C2C[SiH2]C2)O1,1.61 ± 0.03
C=C(C[SiH3])C(=O)COC,1.85 ± 0.03
C=C(C[SiH3])C1COCO1,1.85 ± 0.03
C=C(C[SiH3])C(=C)OCO,1.97 ± 0.03
C=C(/C=C/OCO)C[SiH3],2.00 ± 0.03
C[C@]1([C@@H]2COCO2)C[SiH2]1,2.22 ± 0.03
C[C@]1(C[SiH3])[C@H]2OC[C@@H]1O2,2.28 ± 0.03

---

isomer,energy
C#C/C(C)=C(\C)CC,0.00
C#C/C(C)=C(/C)CC,0.00
C=C1[C@H](C)[C@]2(C)C[C@H]12,0.09 ± 0.01
C=C(C)CC=C=CC,0.11 ± 0.01
C#CC(C)C1(C)CC1,0.45 ± 0.01
C=C1CC1C1(C)CC1,0.70 ± 0.01

---

isomer,energy
OCC(F)CBr,0.00
OC(CF)CBr,0.00
OCC(Br)CF,0.04 ± 0.02

---

isomer,energy
CC1NCCNCO1,0.00
C/C=N/COC(C)N,0.17 ± 0.02
C=CNCOC(C)N,0.31 ± 0.02